Calculated barriers for different R in [R]C=CC=C with ammonia (addition) (gas phase, electronic energies; relative to separate molecules; closed-shell steps only; lowest routes found; ±0.6 kcal/mol)

R = isopropyl: C=C/C=C/C(C)C.N → CC(C)/C=C/C(C)N

| R | barrier (kcal/mol) | reaction energy (kcal/mol) |
|---|---|---|
| 2-oxopropyl | 59.5 | -13.1 |
| H | 60.0 | -13.1 |
| isopropyl | 60.2 | -12.9 |
| allyl | 60.2 | -13.0 |
| methoxy | 61.0 | -12.4 |
| propargyl | 62.0 | -12.6 |